Isomers, calculated energies in eV (gas phase, electronic energies; best shapes found)

| isomer | energy |
|---|---|
| N=C=C(C=O)CCOBCN | 0.00 |
| N=C=C1COC(O[BH2-]C=[NH2+])C1 | 1.18 ± 0.03 |
| [NH2+]=C[BH2-]O[C@H]1C[C@@]2(C=N2)CO1 | 1.65 ± 0.03 |

| isomer | energy |
|---|---|
| C=C[C@]1(C)N[C@@]1(C)C(F)=S | 0.00 |
| C=CC(C)N=C=C(F)SC | 0.81 ± 0.03 |
| C=CC1(C)N/C1=C(/F)SC | 1.03 ± 0.03 |
| C=C/C(C)=C([NH-])\C(F)=[S+]\C | 1.66 ± 0.09 |